[2+2] cycloaddition, calculated barrier and reaction energy (gas phase, no zero-point energy; relative to separate molecules; closed-shell steps only)

barrier, reaction energy in kcal/mol
- C=CN(C)C.COC=C=O → CO[C@@H]1C(=O)C[C@@H]1N(C)C: 1.6 ± 0.7, -31.1 ± 0.7
- C=CC(=C)C.O=C=CBr → C=C[C@@]1(C)CC(=O)[C@@H]1Br: 12.7 ± 0.7, -29.4 ± 0.6
- O=C=CF.c1cc[nH]c1 → O=C1[C@@H](F)[C@H]2C=CN[C@@H]12: 19.2 ± 0.7, -16.1 ± 0.6
- C=CC(=C)C.CC(C)C=C=O → C=C(C)[C@@H]1CC(=O)[C@@H]1C(C)C: 19.4 ± 0.5, -23.5 ± 0.4
- C=C/C=C/OC.O=C=CS → C=C[C@H]1[C@H](OC)C(=O)[C@@H]1S: 21.0 ± 0.7, -18.8 ± 0.7
- C=C=O.C=P → O=C1CCP1: 21.5 ± 0.4, -31.7 ± 0.3
- C=C=O.C=CC=C → C=CC1CC(=O)C1: 21.8 ± 0.4, -21.6 ± 0.3
- O=C=CCl.c1ccoc1 → O=C1[C@@H](Cl)[C@H]2C=CO[C@@H]12: 22.1 ± 0.8, -14.3 ± 0.6
- C=C/C=C/OC.C=C=O → C=C[C@@H]1CC(=O)[C@H]1OC: 24.3 ± 0.5, -16.7 ± 0.4
- C=C=O.O=COO → O=C1CC(OO)O1: 30.1 ± 0.3, -17.1 ± 0.3
- NCC=C=O.O=CO → NC[C@@H]1C(=O)O[C@@H]1O: 31.8 ± 0.6, -22.7 ± 0.6
- O=C=CBr.O=CO → O=C1O[C@@H](O)[C@@H]1Br: 32.1 ± 0.5, -19.0 ± 0.5
- C=C=O.c1ccoc1 → O=C1C[C@@H]2OC=C[C@H]12: 34.8 ± 0.3, -9.0 ± 0.3
- C#[N+][O-].CN(C)/C=C/C(F)F → [CH]N1O[C@@H](N(C)C)[C@@H]1C(F)F: 46.7 ± 0.8, 14.2 ± 0.8
- C=CC(=C)OC.CC(=O)C=C=O → C=C[C@@]1(OC)C[C@@H](C(C)=O)C1=O: 58.9 ± 2.1, -12.2 ± 0.5